Calculated start, saddle point and product (electronic energies, gas phase; from a machine-learned potential, ±0.7 kcal/mol)

CO[C@@]1(Cl)OC[C@@H]2C(=O)N21 → COC1=NC(C(=O)Cl)CO1

Start (Å)
C -1.21 -1.14 2.00
O -0.48 -1.48 0.82
C 0.24 -0.47 0.28
Cl 1.53 0.09 1.45
O 0.83 -0.97 -0.86
C 1.01 0.09 -1.80
C -0.17 1.01 -1.55
C 0.02 1.91 -0.42
O 0.42 2.91 0.07
N -0.57 0.69 -0.11
H -1.84 -0.27 1.82
H -1.83 -2.01 2.21
H -0.53 -0.95 2.82
H 1.01 -0.36 -2.78
H 1.97 0.59 -1.61
H -0.98 1.07 -2.27

Saddle point (Å), 14 kcal/mol above the start
C -1.13 -0.98 2.01
O -0.46 -1.54 0.86
C -0.06 -0.69 -0.02
Cl 1.85 0.28 1.06
O 0.59 -1.18 -1.05
C 1.05 -0.06 -1.83
C 0.13 1.07 -1.40
C 0.17 1.73 -0.11
O 0.11 2.72 0.52
N -0.72 0.50 -0.26
H -1.99 -0.41 1.68
H -1.42 -1.84 2.60
H -0.42 -0.35 2.54
H 0.91 -0.32 -2.87
H 2.09 0.13 -1.58
H -0.45 1.58 -2.17

Product (Å), -42 kcal/mol from the start
C -1.67 -1.54 1.61
O -0.67 -1.85 0.63
C -0.22 -0.81 -0.03
Cl 2.12 1.30 1.20
O 0.76 -1.13 -0.89
C 1.09 0.09 -1.56
C 0.25 1.16 -0.81
C 1.12 2.13 -0.02
O 1.18 3.30 -0.18
N -0.61 0.40 0.08
H -2.53 -1.09 1.13
H -1.93 -2.49 2.06
H -1.26 -0.85 2.34
H 0.79 0.01 -2.60
H 2.16 0.25 -1.48
H -0.34 1.78 -1.49

Changing bonds at start, saddle and product (Å; atoms numbered as listed): C3–Cl4 1.83, 2.39, 3.38; C8–N10 1.39, 1.52, 2.44; Cl4–C8 3.01, 2.51, 1.78